Computed reactant, transition state and product (gas phase, no zero-point energy; ±0.6 kcal/mol)

C=C(C)C(=C)OC#N → C=C=C(C)CN=C=O ([3,3] sigmatropic shift)

Start (Å)
C -0.24 1.40 1.07
C -0.33 0.48 0.10
C -1.59 0.19 -0.65
C 0.87 -0.29 -0.27
C 2.08 0.17 -0.57
O 0.69 -1.70 -0.40
C -0.04 -2.26 0.51
N -0.71 -2.81 1.28
H -1.09 2.01 1.33
H 0.69 1.55 1.61
H -2.38 0.86 -0.32
H -1.93 -0.83 -0.50
H -1.44 0.33 -1.72
H 2.88 -0.51 -0.82
H 2.25 1.23 -0.59

Saddle point (Å), 29.6 kcal/mol above the start
C -0.46 0.60 1.37
C -0.33 0.52 -0.00
C -1.53 0.43 -0.91
C 0.90 0.11 -0.46
C 2.08 0.20 -1.02
O 0.85 -1.86 0.09
C 0.15 -1.83 1.09
N -0.57 -1.56 2.00
H -1.42 0.81 1.81
H 0.41 0.69 2.00
H -2.38 0.91 -0.44
H -1.78 -0.61 -1.11
H -1.33 0.92 -1.86
H 2.72 -0.66 -1.14
H 2.41 1.17 -1.38

Product (Å), -13.1 kcal/mol from the start
C -0.29 -0.00 1.37
C -0.21 0.39 -0.08
C -1.46 0.23 -0.91
C 0.91 0.85 -0.56
C 2.04 1.32 -1.04
O 0.22 -3.48 0.70
C -0.13 -2.42 1.08
N -0.59 -1.41 1.55
H -1.09 0.55 1.86
H 0.64 0.23 1.88
H -2.28 0.81 -0.48
H -1.78 -0.82 -0.92
H -1.29 0.55 -1.93
H 2.77 0.65 -1.47
H 2.26 2.37 -1.02

Changing bonds at start, saddle and product (Å; atoms numbered as listed): C4-O6 1.42, 2.04, 4.56; C1-N8 4.24, 2.26, 1.45